Easiest reactions found, calculated (gas phase, electronic energies; products apart; closed-shell steps only; from a machine-learned potential)

Reactions of C[C@H]1CC(=O)[C@H](C)[C@H]1S
- C/C=C(/O)CC(C)C=S: Ea = 52.3 ± 0.7 kcal/mol, energy change 27.8 ± 0.6 kcal/mol
- CC(C)[C@@H]1SC(=O)[C@@H]1C: Ea = 72.0 ± 0.7 kcal/mol, energy change 3.0 ± 0.6 kcal/mol
- C=C[C@H](S)[C@@H](C)C(=C)O: Ea = 72.5 ± 0.6 kcal/mol, energy change 30.6 ± 0.6 kcal/mol
- C[C@H]1C=C(O)[C@H](C)[C@H]1S: Ea = 76.9 ± 0.6 kcal/mol, energy change 11.0 ± 0.6 kcal/mol  ([1,3] hydrogen shift)
- C=C[C@@H](S)[C@@H](C)CC=O: Ea = 83.2 ± 0.7 kcal/mol, energy change 25.6 ± 0.6 kcal/mol
- CC(=C=O)C(S)C(C)C: Ea = 85.5 ± 0.6 kcal/mol, energy change 23.4 ± 0.6 kcal/mol
- CC[C@@H](S)[C@@H](C)C=C=O: Ea = 87.2 ± 0.6 kcal/mol, energy change 22.7 ± 0.6 kcal/mol
Reactions of C=C(BN)C(C)(N)CC
- C=C(BN)C(=C)CC.N: Ea = 75.6 ± 0.6 kcal/mol, energy change 16.3 ± 0.6 kcal/mol  (loss of ammonia)
- CC[C@]1(C)N[C@@]1(C)BN: Ea = 76.2 ± 0.6 kcal/mol, energy change 10.3 ± 0.6 kcal/mol
- CC[C@]1(C)N[C@]1(C)BN: Ea = 78.3 ± 0.6 kcal/mol, energy change 9.9 ± 0.6 kcal/mol
- CC[C@]1(N)C[C@@]1(C)BN: Ea = 79.0 ± 2.1 kcal/mol, energy change 7.4 ± 0.6 kcal/mol
- CC[C@](C)(N)[C@@H]1CB1N: Ea = 79.0 ± 0.6 kcal/mol, energy change 15.7 ± 0.6 kcal/mol